Loss of water, calculated barrier and reaction energy (electronic energies, gas phase; products apart; closed-shell steps only; from a machine-learned potential)

barrier, reaction energy in kcal/mol
CC(C)(C)[C@@H](Br)[C@@](C)(O)S → CC(=S)C(Br)C(C)(C)C.O: 38.1 ± 0.7, 6.5 ± 0.7
CC[C@@](C)(F)[C@@H](C)NO → CCC(C)(F)C(C)=N.O: 61.8 ± 0.6, -28.6 ± 0.6
CCC(=C=C(N)O)CO → CCC(=C=C=N)CO.O: 64.6 ± 0.6, 17.9 ± 0.6
C=C(N)[C@@]1(O)SC[C@H]1O → C=C([NH-])C1=[S+]CC1O.O: 65.7 ± 0.7, 60.7 ± 2.1
C=CN/C(=C/Cl)CCO → C=CN/C(C=C)=C/Cl.O: 68.8 ± 0.6, 10.9 ± 0.6
C[C@@H](CO)[C@@H](CN)CO → C=C(C)C(CN)CO.O: 71.3 ± 0.6, 9.1 ± 0.6
CC1(O)CO/C(=N/O)C1 → C=C1CO/C(=N/O)C1.O: 71.6 ± 0.6, 17.8 ± 0.6
CC(O)C(Cl)(Cl)N=N → C=CC(Cl)(Cl)N=N.O: 75.9 ± 0.6, 18.4 ± 0.6
CC(=N)C(C)C(=N)O → CC(=N)C(C)=C=N.O: 83.4 ± 0.6, 29.7 ± 0.6
CC1(C)C(=O)CCN1O → CC1(C)N=CCC1=O.O: 99.3 ± 0.6, -25.9 ± 0.6